Calculated relative energies of isomers, kJ/mol (gas phase, no zero-point energy; best shapes found; from a machine-learned potential, ±2 kJ/mol)

| isomer | energy |
|---|---|
| N=C/C(=C\C[SiH3])CN | 0 |
| N/C=C(\C=C/[SiH3])CN | 11 |
| N/C=C(/CN)C1C[SiH2]1 | 55 |
| N/C=C1/CNC1C[SiH3] | 67 |
| NCC1=C[NH2+][SiH2]C[CH-]1 | 108 |

| isomer | energy |
|---|---|
| CCN(C)C(SC)/C(C)=C\O | 0 |
| CCN(C)/C=C(/C)C(O)CS | 12 |
| CCN1C[C@](C)(CO)[C@@H]1SC | 12 |